Calculated reactions, lowest barriers found (gas phase, no zero-point energy; relative to separate molecules; products apart, ions in contact; closed-shell steps only; from a machine-learned potential)

Reactions of C1=CCC=C1.C=CCc1ccc[nH]1
→ C1=C[C@H]2C[C@@H]1C[C@@H]2Cc1ccc[nH]1: Ea = 0.97 ± 0.04 eV; ΔE = -1.18 ± 0.04 eV
→ C=CC[C@]12NC=C[C@H]1[C@@H]1C=C[C@H]2C1: Ea = 1.29 ± 0.04 eV; ΔE = -0.23 ± 0.04 eV
→ C=CCc1cccn1C1CC=CC1: Ea = 2.96 ± 0.04 eV; ΔE = -0.69 ± 0.04 eV

Reactions of C=CC(=C)C.N#CCc1ccc[nH]1
→ C=C[C@]1(C)C[C@H]2C=C[C@]1(CC#N)N2: Ea = 1.16 ± 0.04 eV; ΔE = -0.09 ± 0.04 eV
→ C=C=C(C)C/N=C/Cc1ccc[nH]1: Ea = 2.48 ± 0.04 eV; ΔE = 0.55 ± 0.04 eV

Reactions of CC(C)CC(=O)SCS
→ C=S.CC(C)CC(O)=S: Ea = 1.40 ± 0.03 eV; ΔE = 1.30 ± 0.03 eV
→ C=S.CC(C)CC(=O)S: Ea = 2.40 ± 0.03 eV; ΔE = 1.21 ± 0.03 eV
→ CC(C)CC(=S)OCS: Ea = 2.45 ± 0.03 eV; ΔE = 0.53 ± 0.03 eV
→ CC(C)C=C=O.SCS: Ea = 2.93 ± 0.03 eV; ΔE = 1.61 ± 0.03 eV
→ C=C(O)SCS.C=CC: Ea = 2.98 ± 0.03 eV; ΔE = 2.01 ± 0.03 eV
→ CC(C)/C=C(\O)SCS: Ea = 3.25 ± 0.03 eV; ΔE = 0.88 ± 0.03 eV

Reactions of C#CCC(=O)SCCO
→ C#CCC1(O)OCCS1: Ea = 1.90 ± 0.03 eV; ΔE = 0.00 ± 0.03 eV
→ C#CCC(=O)OCCS: Ea = 2.05 ± 0.03 eV; ΔE = -0.20 ± 0.03 eV
→ C#C/C=C(/O)SCCO: Ea = 2.81 ± 0.03 eV; ΔE = 0.68 ± 0.03 eV
→ C#CCC(=O)SC=C.O: Ea = 2.95 ± 0.03 eV; ΔE = 0.60 ± 0.03 eV
→ OCCSc1ccco1: Ea = 2.96 ± 0.03 eV; ΔE = -0.99 ± 0.03 eV
→ OCCSC1C=C=CO1: Ea = 3.27 ± 0.03 eV; ΔE = 2.15 ± 0.03 eV

Reactions of CCC(CCCO)N(C)C
→ C=CCC(CC)N(C)C.O: Ea = 3.34 ± 0.03 eV; ΔE = 0.63 ± 0.03 eV

Reactions of C=C(C)NCl.C=NC=C=CN
→ CC1(NCl)CN=C/C(=C\N)C1: Ea = 0.83 ± 0.03 eV; ΔE = -2.88 ± 0.03 eV
→ C=N/C=C(/C=[NH2+])CC(C)=N.[Cl-]: Ea = 0.92 ± 0.03 eV; ΔE = -0.94 ± 0.09 eV
→ C=C(CC(/C=N\C)=C/N)NCl: Ea = 2.21 ± 0.03 eV; ΔE = -1.65 ± 0.03 eV

Reactions of CO.O=C(O)c1ccc[nH]1
→ COC(O)(O)c1ccc[nH]1: Ea = 1.80 ± 0.03 eV; ΔE = 0.20 ± 0.03 eV
→ COC1(C(=O)O)CC=CN1: Ea = 2.54 ± 0.03 eV; ΔE = 0.49 ± 0.03 eV
→ CO[C@H]1C=C[C@H](C(=O)O)N1: Ea = 2.73 ± 0.03 eV; ΔE = 0.51 ± 0.03 eV
→ CO[C@H]1C=CN[C@@H]1C(=O)O: Ea = 2.80 ± 0.03 eV; ΔE = 0.59 ± 0.03 eV
→ COC1C=C(C(=O)O)NC1: Ea = 2.81 ± 0.03 eV; ΔE = 0.56 ± 0.03 eV
→ OCC1C=CNC1=C(O)O: Ea = 3.49 ± 0.03 eV; ΔE = 1.11 ± 0.03 eV

Reactions of CO/C(C=O)=C/[SiH2]N
→ COC1=CO[SiH](N)C1: Ea = 1.43 ± 0.02 eV; ΔE = -1.53 ± 0.02 eV
→ COC1=C[SiH2]NC1O: Ea = 1.73 ± 0.03 eV; ΔE = -0.16 ± 0.02 eV
→ COC1=C[SiH](N)OC1: Ea = 2.00 ± 0.02 eV; ΔE = -1.86 ± 0.02 eV
→ COC(/C=[SiH]\N)=C/O: Ea = 2.10 ± 0.02 eV; ΔE = 1.24 ± 0.02 eV